Isomers by computed energy, kcal/mol (gas phase, no zero-point energy; best shapes found)

isomer,energy
COC(=O)C(Br)CNC(C)=O,0.0
COC(=O)C(Br)C/N=C(\C)O,14.5 ± 0.8
C=C(O)NCC(Br)C(=O)OC,25.7 ± 0.8

isomer,energy
C/C=C/CBr,0.0
C=CC(C)Br,0.3 ± 0.3
C=CCCBr,2.4 ± 0.3
C[C@H]1C[C@@H]1Br,8.9 ± 0.3

isomer,energy
C[C@H](CC(=O)O)C[C@H](C)Br,0.0
CC(C)CC(Br)CC(=O)O,0.4 ± 0.7
CC(C)CC(Br)C=C(O)O,25.6 ± 0.7

isomer,energy
O=C(Cl)C#CC=S,0.0
C#CC(=S)C(=O)Cl,0.2 ± 0.5
[O-]/C(Cl)=C1\C2=C[S+]21,56.5 ± 0.5
Cl[C@]12O[C@]13[CH-][S+]=C23,68.5 ± 0.5

isomer,energy
FC(F)(F)CC(Cl)Br,0.0
FC(F)(F)C(Br)CCl,0.4 ± 0.6
FCC(F)(F)C(Cl)Br,16.9 ± 0.6

isomer,energy
N=C1C[C@H]2CS[C@@](Cl)(C1)C2,0.0
N=C1C=C(Cl)CC(CS)C1,11.5 ± 0.7
C=C(Cl)CC(CS)CC#N,17.9 ± 0.7
CC(/C=C(/Cl)C=C=N)CS,44.0 ± 0.7